Calculated reaction energies (gas phase, no zero-point energy; products apart; machine-learned potential, ±0.6 kcal/mol)

{"reactant": "C=CBC(C)(O)C=O", "reactions_kcal_mol": [{"product": "C=CB1OCC1(C)O", "reaction_energy": -24.8}, {"product": "C=CBC(=C)C=O.O", "reaction_energy": 9.7, "type": "loss of water"}, {"product": "C[C@@H]1B[C@](C)(C=O)O1", "reaction_energy": 17.2}]}

{"reactant": "C=CCC#CC#CF", "reactions_kcal_mol": [{"product": "FC1=C=C=C2CC2C1", "reaction_energy": 29.3}, {"product": "FC#CC1=CC=CC1", "reaction_energy": -34.2}, {"product": "C#C.C=C=CC#CF", "reaction_energy": 42.5, "type": "loss of acetylene"}, {"product": "C=C1CC1=C=C=CF", "reaction_energy": 7.3}]}